Calculated relative energies of isomers, kJ/mol (gas phase, electronic energies; best shapes found; ±3 kJ/mol)

COC1=CC(SC#N)=NC1  0
COC1=CN=C(SC#N)C1  14
COC1C=CN=C1SC#N  51
COC1C=NC(SC#N)=C1  68
COC1=C/C(=[S+]/[C-]=N)N=C1  195

C/C=C\OC(F)(C#N)CC  0
CCC(F)=C=NC(C)C=O  100
C/C=C\ON=C=C(F)CC  276